Calculated barriers (electronic energies, gas phase; closed-shell steps only; from a machine-learned potential)

Reactant: CC(O)=C=C(N)C1CN1
Product: C/C(O)=C\[C@]1(N)[C@H]2CN21
Barrier: 1.74 ± 0.03 eV

Reactant: CC(O)=C=C(N)C1CN1
Product: CC#CC(=N)C1CN1.O
Barrier: 1.88 ± 0.03 eV

Reactant: CC(O)=C=C(N)C1CN1
Product: C/C(O)=C/C(=N)C1CN1
Barrier: 2.43 ± 0.03 eV

Reactant: CC(O)=C=C(N)C1CN1
Product: C/C(O)=C\[C@]1(N)[C@H]2N[C@H]21
Barrier: 2.63 ± 0.09 eV

Reactant: CC(O)=C=C(N)C1CN1
Product: C1=NC1.CC(O)C#CN
Barrier: 2.86 ± 0.03 eV

Reactant: CC(O)=C=C(N)C1CN1
Product: CC#C/C(N)=C1\CN1.O
Barrier: 3.10 ± 0.03 eV

Reactant: CC(O)=C=C(N)C1CN1
Product: C1CN1.CC(=O)C#CN
Barrier: 3.58 ± 0.03 eV

Reactant: CC(O)=C=C(N)C1CN1
Product: C.N=C(C#CO)C1CN1
Barrier: 4.00 ± 0.03 eV

Reactant: CCO/C(OC)=C(\C)N
Product: CCOC(=O)C(C)(C)N
Barrier: 1.76 ± 0.09 eV

Reactant: CCO/C(OC)=C(\C)N
Product: CCOC(C)(O)C(C)=N
Barrier: 2.89 ± 0.03 eV

Reactant: CCO/C(OC)=C(\C)N
Product: [CH2-]/C([NH3+])=C(/OC)OCC
Barrier: 3.37 ± 0.03 eV

Reactant: C[C@H]1CC[C@@H]1N(C)N
Product: C=CC.C=CN(C)N
Barrier: 2.77 ± 0.09 eV

Reactant: C[C@H]1CC[C@@H]1N(C)N
Product: C=N[C@H]1CC[C@@H]1C.N
Barrier: 3.15 ± 0.02 eV

Reactant: CCCCCC(=N)N
Product: C=C(N)N.C=CCC
Barrier: 2.81 ± 0.02 eV

Reactant: CCCCCC(=N)N
Product: CCCCCC#N.N
Barrier: 2.90 ± 0.02 eV

Reactant: CCCCCC(=N)N
Product: CCCCC.N=C=N
Barrier: 4.15 ± 0.02 eV

Reactant: CCCCCC(=N)N
Product: CCCCC.N#CN
Barrier: 4.58 ± 0.03 eV

Reactant: CO[C@]1(F)C[C@H]1SC
Product: COC1=CC1SC.F
Barrier: 2.93 ± 0.02 eV

Reactant: CO[C@]1(F)C[C@H]1SC
Product: CO.CSC1C=C1F
Barrier: 3.74 ± 0.02 eV

Reactant: CC(CO)NC=O
Product: C[C@H]1CO[C@H](O)N1
Barrier: 1.98 ± 0.02 eV

Reactant: CC(CO)NC=O
Product: CC(CO)/N=C/O
Barrier: 2.13 ± 0.02 eV

Reactant: CC(CO)NC=O
Product: C=C(C)NC=O.O
Barrier: 2.96 ± 0.02 eV

Reactant: CC(CO)NC=O
Product: C/C=C/O.N=CO
Barrier: 2.97 ± 0.02 eV

Reactant: CC(CO)NC=O
Product: C/C=C/O.NC=O
Barrier: 3.39 ± 0.02 eV

Reactant: CC(CO)NC=O
Product: CC(O)CNC=O
Barrier: 3.79 ± 0.02 eV

Reactant: CC(CO)NC=O
Product: C/C=N\C=O.CO
Barrier: 4.15 ± 0.02 eV

Reactant: CC(CO)NC=O
Product: C=O.CCNC=O
Barrier: 4.24 ± 0.02 eV

Reactant: C=C(Cl)C(C)P/C=N/C
Product: C[C@H]1P=CN(C)C[C@@H]1Cl
Barrier: 2.35 ± 0.09 eV

Reactant: OC[C@H]1OC[C@]1(F)Cl
Product: OC[C@H]1O[C@]1(F)CCl
Barrier: 2.81 ± 0.03 eV

Reactant: OC[C@H]1OC[C@]1(F)Cl
Product: O/C=C/C(F)(Cl)CO
Barrier: 2.92 ± 0.02 eV

Reactant: OC[C@H]1OC[C@]1(F)Cl
Product: Cl.OCC1=C(F)CO1
Barrier: 3.06 ± 0.02 eV

Reactant: OC[C@H]1OC[C@]1(F)Cl
Product: Cl.OCC1OC=C1F
Barrier: 3.08 ± 0.02 eV

Reactant: OC[C@H]1OC[C@]1(F)Cl
Product: F.OCC1OC=C1Cl
Barrier: 3.30 ± 0.02 eV

Reactant: OC[C@H]1OC[C@]1(F)Cl
Product: C=O.OC/C=C(\F)Cl
Barrier: 3.34 ± 0.02 eV

Reactant: C[C@H](N)[C@](S)(CO)COCF
Product: CCN.OCC(=S)COCF
Barrier: 2.82 ± 0.03 eV

Reactant: C[C@H](N)[C@](S)(CO)COCF
Product: C[C@H]([NH3+])[C@]([S-])(CO)COCF
Barrier: 2.92 ± 0.03 eV

Reactant: C[C@H](N)[C@](S)(CO)COCF
Product: CC(N)C(=S)CO.COCF
Barrier: 4.89 ± 0.03 eV

Reactant: C=CNC(C)OCC
Product: C=COCC.CC=N
Barrier: 2.50 ± 0.03 eV

Reactant: C=CNC(C)OCC
Product: C=C/N=C\C.CCO
Barrier: 2.50 ± 0.02 eV

Reactant: C=CNC(C)OCC
Product: C=C.C=CNC(C)O
Barrier: 3.25 ± 0.02 eV

Reactant: C=CNC(C)OCC
Product: C=CN.C=COCC
Barrier: 3.27 ± 0.02 eV

Reactant: CNC1(C)C=C/C1=C(/C)O
Product: CN/C(C)=C\C=C=C(C)O
Barrier: 1.91 ± 0.03 eV

Reactant: C/N=C1\C(=O)CC1N
Product: C=C(O)/C(C=N)=N\C
Barrier: 1.53 ± 0.02 eV

Reactant: C/N=C1\C(=O)CC1N
Product: C=NC1=C(O)CC1N
Barrier: 1.81 ± 0.02 eV

Reactant: C/N=C1\C(=O)CC1N
Product: C=CN.CN=C=C=O
Barrier: 2.05 ± 0.02 eV